Computed reactions and their energies (gas phase, electronic energies; closed-shell steps only; machine-learned potential, ±0.8 kcal/mol)

reaction, reaction energy (kcal/mol)
CC1=CO[C@@](C)([C@@H](F)CN)C1>>C[C@H]1C[C@@]2(C)O[C@@H]1NC[C@@H]2F  -8.3
CC1=CO[C@@](C)([C@@H](F)CN)C1>>C[C@]12CO[C@](C)(C1)[C@@H](F)CN2  -10.4